Calculated reaction energies (gas phase, no zero-point energy; relative to separate molecules; products apart, ions in contact; from a machine-learned potential)

**CC(C)CS(=O)[O-]**
- CC(C)/C=S(\[O-])O: ΔE +36.7 ± 0.5 kcal/mol
- CC(C)/C=S(/[O-])O: ΔE +36.7 ± 0.5 kcal/mol
- C=CC.O=S=O.[CH3-]: ΔE +66.9 ± 2.1 kcal/mol
- C=S([O-])OC(C)C: ΔE +42.6 ± 0.5 kcal/mol

---

**C#C/C=C/CC.OC(P)CBr**
- C=C=C[C@@H](CC)P[C@@H](O)CBr: ΔE -24.5 ± 0.8 kcal/mol
- C#CC[C@@H](CC)P[C@@H](O)CBr: ΔE -24.1 ± 0.8 kcal/mol
- C=C(/C=C/CC)OC(P)CBr: ΔE -32.3 ± 0.8 kcal/mol

---

**SC1=NC2(Br)CP2C1**
- S=C1CP2CC2(Br)N1: ΔE -6.5 ± 0.6 kcal/mol
- SC1=CPCC(Br)=N1: ΔE +0.5 ± 0.6 kcal/mol
- SC1=NC(CBr)=PC1: ΔE -6.8 ± 0.6 kcal/mol
- SC1C=PCC(Br)=N1: ΔE +5.5 ± 0.6 kcal/mol
- C=P/C(Br)=N\C(=C)S: ΔE +27.7 ± 0.6 kcal/mol
- SC1CP=CC(Br)=N1: ΔE +4.0 ± 0.6 kcal/mol
- CP1CC1(Br)N=C=S: ΔE +5.4 ± 0.6 kcal/mol

---

**N#CCCC(=S)C#N**
- C=C=NSC(=C)C#N: ΔE +35.2 ± 0.6 kcal/mol
- N#CC/C=C(\S)C#N: ΔE +0.8 ± 0.6 kcal/mol
- N#CC(=S)CC=C=N: ΔE +24.8 ± 0.6 kcal/mol
- N#CC1CC(=S)C1=N: ΔE +17.0 ± 0.6 kcal/mol

---

**O=S([O-])Cc1ccncc1**
- [O-]/S(O)=C/c1ccncc1: ΔE +22.0 ± 0.7 kcal/mol
- [O-]/S(O)=C\c1ccncc1: ΔE +23.8 ± 0.7 kcal/mol
- C=S=O.[O-]c1ccncc1: ΔE +28.1 ± 0.7 kcal/mol
- O=S(O)Cc1c[c-]ncc1: ΔE +66.4 ± 0.7 kcal/mol

---

**COC(=S)CCl**
- CSC(=O)CCl: ΔE -14.0 ± 0.4 kcal/mol
- CO/C(S)=C\Cl: ΔE +16.4 ± 0.4 kcal/mol
- COC1(Cl)CS1: ΔE +13.0 ± 0.4 kcal/mol
- C=C(OC)SCl: ΔE +16.8 ± 0.4 kcal/mol
- CO.S=C=CCl: ΔE +38.7 ± 0.4 kcal/mol
- C=O.S=CCCl: ΔE +27.3 ± 0.4 kcal/mol